[1,3] hydrogen shift, calculated barrier and reaction energy (electronic energies, gas phase; closed-shell steps only; ±0.6 kcal/mol)

barrier, reaction energy in kcal/mol
CCCC(F)=C=NN | CCC/C(F)=C/N=N | 49.8 | -15.0
C#CCC(=S)CSC | C#CC/C(S)=C\SC | 56.9 | 2.6
CC(C)=NC(Cl)CO | C=C(C)NC(Cl)CO | 64.3 | -0.6
C/C=C(\F)OC(C)=O | C=C(O)O/C(F)=C/C | 76.1 | 24.8
NC(=S)c1ccno1 | N=C(S)c1ccno1 | 40.8 | 12.8
CC1(O)OCO/C1=N/O | C[C@@]1(O)OCO[C@H]1N=O | 81.6 | 16.7